Calculated reactions, lowest barriers found (electronic energies, gas phase; reactants and products apart; from a machine-learned potential)

C=C=CC1CN1.FC1=C(S)CO1

| product | reaction energy (kJ/mol) | barrier (kJ/mol) | kind |
|---|---|---|---|
| C/C(=C\[C@H]1CN1)[C@@]1(F)OCC1=S | -210 ± 4 | 82 ± 4 | addition |
| F[C@]1(C/C=C\[C@H]2CN2)OCC1=S | -197 ± 4 | 83 ± 4 | addition |
| F[C@]1(C/C=C\[C@@H]2CN2)OCC1=S | -197 ± 4 | 84 ± 4 | addition |


C[C@H](Cl)C1=CO[C@H]1C

| product | reaction energy (kJ/mol) | barrier (kJ/mol) | kind |
|---|---|---|---|
| C/C=C(/C=O)C(C)Cl | -101 ± 2 | 108 ± 2 | ring opening |
| C/C=C(\C=O)C(C)Cl | -96 ± 2 | 131 ± 2 | ring opening |
| C#CC(C)Cl.CC=O | 78 ± 2 | 284 ± 2 | retro-[2+2] cycloaddition |


C[C@]1(F)NO[C@@]12C[C@@H]2N

| product | reaction energy (kJ/mol) | barrier (kJ/mol) | kind |
|---|---|---|---|
| C[C@]1(F)N[C@@H](N)CC1=O | -345 ± 3 | 134 ± 9 |  |
| CC1=NO[C@@]12C[C@@H]2N.F | 21 ± 3 | 181 ± 3 | loss of hydrogen fluoride |
| C=C1NO[C@@]12C[C@@H]2N.F | 85 ± 3 | 224 ± 3 | loss of hydrogen fluoride |
| C[C@](F)(NO)C1=C[C@@H]1N | 50 ± 3 | 325 ± 3 |  |


C/C=C(\C)[SiH](C)CF

| product | reaction energy (kJ/mol) | barrier (kJ/mol) | kind |
|---|---|---|---|
| C/C=C(\C)[Si](C)(C)F | -269 ± 2 | 222 ± 2 |  |
| C[C@H]1[C@H](C)[Si@@H](C)[C@@H]1F | -1 ± 2 | 322 ± 2 |  |
| C.C=C/C(C)=[SiH]/CF | 203 ± 2 | 419 ± 2 | loss of methane |


CNC1C=COC1

| product | reaction energy (kJ/mol) | barrier (kJ/mol) | kind |
|---|---|---|---|
| C1=CCOC1.C=N | 87 ± 2 | 227 ± 2 |  |
| CNC/C=C\C=O | 6 ± 2 | 231 ± 2 |  |
| CN[C@H]1C[C@H]1C=O | 11 ± 2 | 241 ± 2 | [1,3] shift of a group |
| CN/C(C)=C/C=O | -59 ± 2 | 267 ± 2 |  |
| CN.c1ccoc1 | 2 ± 2 | 270 ± 2 | loss of methylamine |
| CNC1[CH-][O+]=CC1 | 204 ± 2 | 299 ± 2 | hydrogen shift |
| C=COC/C=N\C | 60 ± 2 | 420 ± 3 |  |
| C/N=C\C=C/OC | 49 ± 2 | 421 ± 2 |  |


CC[C@@H]1[C@@H]2S[C@H]12.[SiH3]N1CC1

| product | reaction energy (kJ/mol) | barrier (kJ/mol) | kind |
|---|---|---|---|
| CC[C@H]1C[C@H]1S[SiH2]N1CC1 | -260 ± 3 | 205 ± 9 |  |